Calculated reactions and barriers (electronic energies, gas phase; products apart; ±0.8 kcal/mol)

reactant: C[C@H](O)/[CH:4]=C(\F)[C@H:3](C)[S:2][CH2:1]C
product: CC(O)[CH2:4]/C(F)=[CH:3]/C.C[CH:1]=[S:2]
bonds: broken C1-H5, S2-C3; formed C4-H5
barrier: 41.5 kcal/mol
reaction energy: +16.8 kcal/mol

reactant: CCS[C@@H](C)/C(F)=C/[C@H:1]([CH3:2])[OH:3]
product: CCSC(C)/C(F)=C/[CH:1]=[CH2:2].[OH2:3]
bonds: broken C1-O3, C2-H4; formed O3-H4
barrier: 70.2 kcal/mol
reaction energy: +8.4 kcal/mol

reactant: CCS[C@@H](C)/C(F)=[CH:1]/[C@H:2](C)[OH:3]
product: CCSC(C)C(F)=[C:1]=[CH:2]C.[OH2:3]
bonds: broken C1-H4, C2-O3; formed O3-H4
barrier: 73.8 kcal/mol
reaction energy: +25.9 kcal/mol

reactant: CCS[C@@H](C)/C(F)=[CH:1]/[C@H:2](C)[OH:3]
product: CCSC(C)C(F)=[CH2:1].C[CH:2]=[O:3]
bonds: broken C1-C2, O3-H4; formed C1-H4
barrier: 84.6 kcal/mol
reaction energy: +12.6 kcal/mol

reactant: CCS[C@@H](C)/[C:1](F)=[CH:2]/[C@H](C)[OH:3]
product: CCS[C@@H](C)[C@:1]1(F)[CH2:2][C@H](C)[O:3]1
bonds: broken O3-H4; formed C1-O3, C2-H4
barrier: 90.2 kcal/mol
reaction energy: -5.0 kcal/mol

* * *

reactant: C[C:1](O)(/C=N\[OH:3])[OH:2]
product: C/[C:1](O)=C\N=[O:3].[OH2:2]
bonds: broken C1-O2, O3-H4; formed O2-H4
barrier: 42.0 kcal/mol
reaction energy: +24.2 kcal/mol